Easiest reactions found, calculated (gas phase, electronic energies; products apart; closed-shell steps only; from a machine-learned potential)

reactant: C[Si](C)(C)C(N)CB(O)O
product: C=C(N)[Si](C)(C)C.OBO
barrier: 54.8 ± 0.7 kcal/mol
reaction energy: 30.1 ± 0.7 kcal/mol

reactant: C[Si](C)(C)C(N)CB(O)O
product: C[Si](C)(C)/C=C/B(O)O.N
barrier: 63.7 ± 0.7 kcal/mol
reaction energy: 16.5 ± 0.7 kcal/mol

reactant: C[Si](C)(C)C(N)CB(O)O
product: C[Si](C)(C)/C=C\B(O)O.N
barrier: 68.7 ± 0.7 kcal/mol
reaction energy: 16.7 ± 0.7 kcal/mol

reactant: C[Si](C)(C)C(N)CB(O)O
product: CC(N)[Si](C)(C)C.O=BO
barrier: 74.5 ± 0.7 kcal/mol
reaction energy: 29.7 ± 0.7 kcal/mol


reactant: NC(=O)CC(N)C1CC1
product: N=C(O)CC(N)C1CC1
barrier: 48.0 ± 0.6 kcal/mol
reaction energy: 12.7 ± 0.6 kcal/mol

reactant: NC(=O)CC(N)C1CC1
product: C=C(N)O.N=CC1CC1
barrier: 51.5 ± 0.6 kcal/mol
reaction energy: 43.5 ± 0.6 kcal/mol

reactant: NC(=O)CC(N)C1CC1
product: N.O=C1CC(C2CC2)N1
barrier: 71.5 ± 0.6 kcal/mol
reaction energy: 23.8 ± 0.6 kcal/mol

reactant: NC(=O)CC(N)C1CC1
product: N.NC(C=C=O)C1CC1
barrier: 81.3 ± 0.6 kcal/mol
reaction energy: 40.4 ± 0.6 kcal/mol

reactant: NC(=O)CC(N)C1CC1
product: CC(N)C1CC1.N=C=O
barrier: 89.7 ± 0.6 kcal/mol
reaction energy: 18.6 ± 0.6 kcal/mol


reactant: CC(C)C(C)N
product: C=CC(C)C.N
barrier: 72.5 ± 0.4 kcal/mol
reaction energy: 16.3 ± 0.4 kcal/mol

reactant: CC(C)C(C)N
product: CC=C(C)C.N
barrier: 77.6 ± 0.4 kcal/mol
reaction energy: 13.2 ± 0.4 kcal/mol

reactant: CC(C)C(C)N
product: C.CC(C)C=N
barrier: 85.7 ± 2.0 kcal/mol
reaction energy: 15.1 ± 0.4 kcal/mol

reactant: CC(C)C(C)N
product: CC(=N)C(C)C.[H][H]
barrier: 100.6 ± 0.4 kcal/mol
reaction energy: 26.8 ± 0.4 kcal/mol

reactant: CC(C)C(C)N
product: CC=N.CCC
barrier: 100.8 ± 0.4 kcal/mol
reaction energy: 18.2 ± 0.4 kcal/mol